[1,4] hydrogen shift: 10 computed examples (gas phase, no zero-point energy; closed-shell steps only; from a machine-learned potential)

barrier, reaction energy in kcal/mol
CC1=CNC(C)(S)O1>>C[C@@H]1C=[NH+][C@@](C)([S-])O1  35.2 ± 0.6  21.9 ± 0.6
C=C(C)N(S)PC>>C[P-][N+](S)=C(C)C  38.6 ± 0.5  21.7 ± 0.5
C=C/C(=C\N)SC>>C=C[C-](CN)[S+]=C  82.8 ± 2.1  37.2 ± 0.5
C=C(/N=C/C)NO>>C/C=N/C(C)=[NH+]/[O-]  28.9 ± 0.5  -8.1 ± 0.5
C/N=C1/C(O)=CCC1OC>>C/[NH+]=C1/C([O-])=CCC1OC  22.1 ± 0.7  14.2 ± 0.7
CC(=O)C(=N)/N=C/O>>C=C([O-])C(=[NH2+])/N=C/O  43.9 ± 0.6  22.6 ± 0.6
C=C=NNBC>>C/[BH-]=N/[N+]#CC  62.7 ± 0.4  10.9 ± 0.4
CC(F)OC#CNP>>CC(F)O/C=[C-]/[NH+]=P  33.4 ± 0.6  5.8 ± 0.6
C=N/C(OC)=C(\Cl)Br>>[CH]/N=C(\OC)C(Cl)Br  53.3 ± 0.6  26.4 ± 0.6
CC(C)/C(=C\N)CNO>>CC(C)C(C=[NH2+])CN[O-]  57.4 ± 0.7  43.7 ± 2.1